Loss of carbon monoxide, calculated (gas phase, no zero-point energy; products apart, ions in contact; closed-shell steps only)

barrier, reaction energy in kJ/mol
- O=C=C1CCC(O)C1 → C1C[C@H]2C[C@@H]1O2.[C-]#[O+]: 295 ± 1, 75 ± 1
- CCCN(C)OC=O → CCCN(C)O.[C-]#[O+]: 300 ± 2, 40 ± 2
- CC1CCSC(=O)P1 → CC1CCSP1.[C-]#[O+]: 175 ± 2, -21 ± 2
- CC(=O)O[B-](O)(O)C1=CC(=O)OC1=O → CO[B-](O)(O)C1=CC(=O)OC1=O.[C-]#[O+]: 470 ± 4, 150 ± 4
- CC[Si](C)(NC)C(C)=O → CC[Si](C)(C)NC.[C-]#[O+]: 214 ± 3, -15 ± 3
- O=C=C1CCC(O)C1 → OC1C=CCC1.[C-]#[O+]: 311 ± 1, -4 ± 1
- O=CSCSC(=O)O → O=C(O)SCS.[C-]#[O+]: 240 ± 2, 17 ± 2
- N=CC/C=C/SC=O → N=CC/C=C/S.[C-]#[O+]: 248 ± 2, 25 ± 2